Loss of hydrogen chloride, calculated barrier and reaction energy (gas phase, electronic energies; products apart; closed-shell steps only; machine-learned potential, ±3 kJ/mol)

(barrier, reaction energy; kJ/mol)
C=C(CN)[C@H](C)[C@@H](N)Cl>>C=C(CN)C(C)C=N.Cl  99  75
CN(N)CC/N=C(/P)Cl>>CN1CCN=C(P)N1.Cl  111  -1
C=C(C[C@H](N)CC)[C@@H](O)Cl>>C=C(C=O)CC(N)CC.Cl  123  22
CC(Cl)(CCS)NC=O>>C/C(CCS)=N/C=O.Cl  141  92
CC(C)(/N=N/[C@H](S)Br)[C@@H](O)Cl>>CC(C)(C=O)/N=N/C(S)Br.Cl  155  59
CC/C(=C(/O)Cl)C1(O)CN[SiH2]1>>CCC(=C=O)C1(O)CN[SiH2]1.Cl  202  50
CC/C=C/C(=S)Cl>>CCC=C=C=S.Cl  205  142
C[C@H](Cl)[C@H]1S[C@@]1(C)O>>C=C[C@H]1S[C@@]1(C)O.Cl  230  83
CCCC(Cl)C/C=C/N>>CCC/C=C/C=C/N.Cl  236  63
C/C=C(\CCCl)SC>>C=C/C(=C\C)SC.Cl  255  68
C=C(Cl)C#CCC>>C=C=C=C=CC.Cl  274  139
CC[C@]1(OC)C[C@@H]1CCl>>C=C1CC1(CC)OC.Cl  295  127